Computed reactant, transition state and product (gas phase, electronic energies; ±3 kJ/mol)

CCSSC(=O)C(=O)S → CCSSC(=O)C(O)=S ([1,3] hydrogen shift)

Reactant (Å):
C -0.806 -1.112 -2.292
C -0.793 0.347 -1.877
S 0.869 1.022 -1.599
S 1.532 -0.093 -0.034
C 0.675 0.694 1.309
O -0.141 1.572 1.228
C 1.075 0.090 2.661
O 1.842 -0.832 2.744
S 0.275 0.916 4.001
H -0.225 -1.261 -3.200
H -0.387 -1.740 -1.509
H -1.830 -1.438 -2.476
H -1.186 0.989 -2.667
H -1.381 0.528 -0.980
H 0.878 0.131 4.903

Transition state (Å), 147 kJ/mol above it:
C -0.743 -1.182 -2.251
C -0.746 0.288 -1.883
S 0.904 0.975 -1.560
S 1.462 -0.029 0.117
C 0.521 0.851 1.348
O -0.292 1.709 1.141
C 0.836 0.366 2.747
O 1.608 -0.626 2.928
S 0.265 1.011 4.184
H -0.146 -1.357 -3.143
H -0.331 -1.782 -1.440
H -1.760 -1.521 -2.439
H -1.108 0.905 -2.707
H -1.368 0.500 -1.016
H 1.297 -0.298 4.187

Product (Å), at 21 kJ/mol:
C -0.745 -1.187 -2.219
C -0.736 0.280 -1.838
S 0.921 0.946 -1.515
S 1.440 -0.016 0.195
C 0.471 0.905 1.391
O -0.325 1.754 1.107
C 0.727 0.488 2.834
O 1.582 -0.539 2.889
S 0.050 1.214 4.105
H -0.163 -1.356 -3.123
H -0.323 -1.796 -1.422
H -1.767 -1.522 -2.394
H -1.102 0.907 -2.653
H -1.348 0.488 -0.964
H 1.716 -0.757 3.822

Bond lengths, start to saddle to product (Å; atoms in order): S9–H15 1.34, 1.67, 2.60; O8–H15 2.55, 1.34, 0.97